Calculated start, saddle point and product (gas phase, no zero-point energy; ±0.6 kcal/mol)

C=C(Cl)N(N)CSC → CSC/[N+]([NH-])=C(/C)Cl ([1,4] hydrogen shift)

17
reactant, positions in Å
C -3.0 -0.8 0.3
C -2.0 0.1 0.2
Cl -2.5 1.6 -0.5
N -0.7 0.0 0.6
N -0.4 -1.2 1.3
C 0.3 0.4 -0.3
S 1.8 1.0 0.6
C 3.0 0.7 -0.7
H -4.0 -0.6 0.0
H -2.7 -1.8 0.7
H 0.4 -1.0 1.8
H -0.2 -1.9 0.6
H 0.6 -0.4 -1.0
H -0.1 1.2 -1.0
H 3.1 -0.3 -0.9
H 4.0 1.0 -0.2
H 2.8 1.3 -1.6

17
transition state, 40.6 kcal/mol above the reactant
C -2.8 -1.1 0.5
C -1.9 -0.1 0.0
Cl -2.4 1.1 -1.2
N -0.7 -0.2 0.3
N -0.4 -1.3 1.1
C 0.4 0.5 -0.3
S 1.8 0.8 0.8
C 3.1 1.1 -0.5
H -3.7 -1.2 -0.0
H -2.9 -1.2 1.6
H 0.5 -1.6 0.9
H -1.6 -1.9 0.7
H 0.8 -0.1 -1.2
H 0.1 1.4 -0.7
H 3.2 0.2 -1.1
H 4.0 1.2 0.1
H 2.8 1.9 -1.1

17
product, 12.7 kcal/mol relative to the reactant
C -2.7 -0.9 0.8
C -1.7 -0.3 0.0
Cl -2.0 1.2 -0.8
N -0.4 -0.8 0.1
N -0.2 -1.8 0.9
C 0.7 -0.1 -0.5
S 1.7 0.8 0.7
C 2.7 1.7 -0.5
H -3.7 -0.5 0.6
H -2.5 -0.9 1.8
H 0.8 -2.0 0.8
H -2.8 -2.0 0.5
H 1.3 -0.9 -1.0
H 0.3 0.5 -1.3
H 3.3 1.0 -1.1
H 3.4 2.3 0.1
H 2.1 2.3 -1.1

Bond lengths, start to saddle to product (Å; atoms in order): N5-H12 1.02, 1.37, 2.61; C1-H12 3.01, 1.40, 1.09